Calculated reactions, lowest barriers found (gas phase, electronic energies; products apart; machine-learned potential, ±3 kJ/mol)

product, barrier, reaction energy (kJ/mol)

**CC1=C(O)NCP(N)O1**
CC1=C([O-])[NH2+]CP(N)O1	166	+89  ([1,3] hydrogen shift)
C[C@@H]1OP2CN[C@@]1(O)N2	177	-30
CC(=O)C(O)NCP=N	213	+108
CC1=C(O)[N-]CP(N)[OH+]1	259	+223  (hydrogen shift)
CC1=C=NCP(N)O1.O	297	+210  (loss of water)
C/C(O)=C(\O)N1CP1N	307	+126
CC(=O)C(O)N/C=P\N	342	+79


**CCCN(CN)N(C)CO**
C=O.CCCN(CN)NC	172	+81  (loss of formaldehyde)
C=NCO.CCCNCN	267	-4
CC/C=N/CN.CNCO	313	-30
C=CC.CN(CO)NCN	328	+69  (loss of propene)